Calculated reactions, lowest barriers found (gas phase, no zero-point energy; relative to separate molecules; products apart, ions in contact)

C=CC1(OC(F)=C=O)CCC1
  O=C(F)C(=O)CC=C1CCC1   reaction energy -50.2 ± 0.8 kcal/mol, barrier 13.1 ± 0.8 kcal/mol  ([3,3] sigmatropic shift)

CC(C)(C)C(Cl)C#[O+]
  CC(C)(C)[CH+]Cl.[C-]#[O+]   reaction energy 15.1 ± 0.6 kcal/mol, barrier 17.2 ± 0.6 kcal/mol  (dissociation)
  C[C+](C)C(C)C(=O)Cl   reaction energy 3.3 ± 0.6 kcal/mol, barrier 24.1 ± 0.6 kcal/mol
  CC(C)(C)C1=[O+]C1Cl   reaction energy 28.6 ± 0.6 kcal/mol, barrier 44.5 ± 0.6 kcal/mol
  C.CC(C)=C(Cl)C#[O+]   reaction energy 8.4 ± 0.6 kcal/mol, barrier 63.6 ± 0.6 kcal/mol  (loss of methane)

C=C=CC(=S)Br.OC/N=C/Cl
  C=C(/C=C(/[S-])Br)/[N+](=C\Cl)CO   reaction energy -2.7 ± 0.8 kcal/mol, barrier 17.4 ± 0.8 kcal/mol  (addition)
  C=C/C=C(\S)Br.O=C/N=C/Cl   reaction energy -19.4 ± 0.8 kcal/mol, barrier 22.1 ± 0.8 kcal/mol
  C=C=C=C(Br)SC(Cl)NCO   reaction energy -2.5 ± 0.8 kcal/mol, barrier 29.4 ± 0.8 kcal/mol  (addition)
  C=C=CC(S)(Br)OC/N=C/Cl   reaction energy -9.7 ± 0.8 kcal/mol, barrier 32.9 ± 0.8 kcal/mol  (addition)

OB1NCC1Br
  C=[NH+]/[B-](O)=C/Br   reaction energy 38.6 ± 0.5 kcal/mol, barrier 48.8 ± 0.4 kcal/mol  (ring opening)
  C=CBr.N=BO   reaction energy 35.4 ± 0.4 kcal/mol, barrier 53.2 ± 0.4 kcal/mol  (retro-[2+2] cycloaddition)
  O[B-]1(Br)C2C[NH+]21   reaction energy 17.4 ± 0.5 kcal/mol, barrier 57.3 ± 0.4 kcal/mol
  OB(Br)C1CN1   reaction energy 6.2 ± 0.4 kcal/mol, barrier 57.3 ± 0.5 kcal/mol
  NCC(Br)B=O   reaction energy 11.3 ± 0.4 kcal/mol, barrier 59.2 ± 0.4 kcal/mol
  O=BNCCBr   reaction energy -4.9 ± 0.4 kcal/mol, barrier 60.2 ± 0.4 kcal/mol
  O[B-]1(Br)CC=[NH+]1   reaction energy -2.9 ± 0.5 kcal/mol, barrier 60.9 ± 0.4 kcal/mol
  OB1NC1CBr   reaction energy 23.5 ± 0.4 kcal/mol, barrier 70.6 ± 0.5 kcal/mol
  O/B=N/CCBr   reaction energy 14.0 ± 0.4 kcal/mol, barrier 95.0 ± 0.4 kcal/mol

OC1=CCN1C(=S)Cl
  O=C=CC/N=C(/S)Cl   reaction energy -2.1 ± 0.6 kcal/mol, barrier 15.8 ± 0.6 kcal/mol
  C=C/C(O)=N/C(=S)Cl   reaction energy -17.2 ± 0.6 kcal/mol, barrier 29.7 ± 0.6 kcal/mol  (ring opening)
  O/C(=C/CCl)N=C=S   reaction energy -18.0 ± 0.6 kcal/mol, barrier 68.0 ± 0.7 kcal/mol
  O=C1C=CN1C(S)Cl   reaction energy 7.8 ± 0.6 kcal/mol, barrier 69.1 ± 0.6 kcal/mol

COC(Br)CN=S
  COC1CN1SBr   reaction energy 1.3 ± 2.1 kcal/mol, barrier 27.6 ± 2.1 kcal/mol
  Br.CO/C=C\N=S   reaction energy 12.8 ± 2.1 kcal/mol, barrier 38.4 ± 2.1 kcal/mol  (loss of hydrogen bromide)
  C/[O+]=C(\Br)CN[S-]   reaction energy 17.9 ± 2.1 kcal/mol, barrier 46.7 ± 2.1 kcal/mol  ([1,3] hydrogen shift)
  COC(CBr)N=S   reaction energy 1.7 ± 2.1 kcal/mol, barrier 47.6 ± 2.1 kcal/mol
  COC(Br)/C=[NH+]/[S-]   reaction energy -10.9 ± 2.1 kcal/mol, barrier 49.8 ± 2.1 kcal/mol  ([1,2] hydrogen shift)
  COC(Br)/C=N\S   reaction energy -15.4 ± 2.1 kcal/mol, barrier 56.6 ± 2.1 kcal/mol  ([1,3] hydrogen shift)
  COCC(Br)N=S   reaction energy 5.0 ± 2.1 kcal/mol, barrier 69.7 ± 2.1 kcal/mol

F/C(Cl)=C1\SN2SN12.NC1=CON1CCl
  N[C@@]12SN3N=C(S3)[C@@](F)(Cl)[C@@H]1ON2CCl   reaction energy -39.8 ± 1.1 kcal/mol, barrier 20.8 ± 1.1 kcal/mol

CC(=S)C1=C(CO)C1
  C/C(S)=C1\C\C1=C/O   reaction energy -5.1 ± 0.6 kcal/mol, barrier 28.0 ± 0.6 kcal/mol  ([1,5] hydrogen shift)
  C/C(S)=C1C=C/1CO   reaction energy 10.8 ± 0.6 kcal/mol, barrier 51.0 ± 0.6 kcal/mol  ([1,5] hydrogen shift)
  CC(=S)/C(C)=C1\CO1   reaction energy -15.9 ± 0.6 kcal/mol, barrier 63.9 ± 0.6 kcal/mol